Computed reactant, transition state and product (gas phase, no zero-point energy; ±3 kJ/mol)

C=C(N)C(=O)C(=C)C(=O)S → C=C1C(=O)SC(C)(N)C1=O

17
reactant, positions in Å
C 1.530 0.284 -0.970
C 1.021 -0.769 -0.309
N 1.411 -2.086 -0.455
C -0.074 -0.583 0.680
O -0.371 -1.483 1.444
C -0.784 0.735 0.720
C -0.844 1.445 1.848
C -1.481 1.252 -0.498
O -1.476 2.412 -0.825
S -2.407 0.074 -1.455
H 2.344 0.169 -1.673
H 1.138 1.277 -0.811
H 2.348 -2.232 -0.786
H 1.160 -2.663 0.333
H -0.380 1.082 2.753
H -1.358 2.395 1.869
H -2.221 -0.976 -0.643

17
transition state, 114 kJ/mol above the reactant
C 1.117 -0.059 -1.275
C 0.804 -0.937 -0.219
N 1.088 -2.211 -0.175
C -0.116 -0.488 0.910
O -0.209 -1.237 1.862
C -0.780 0.835 0.828
C -0.687 1.637 1.896
C -1.654 1.261 -0.354
O -2.176 2.355 -0.291
S -1.899 0.101 -1.636
H 1.788 -0.425 -2.044
H 1.275 0.971 -0.980
H 1.689 -2.647 -0.851
H 0.690 -2.750 0.584
H -0.137 1.336 2.777
H -1.178 2.599 1.870
H -0.060 -0.008 -1.680

17
product, -75 kJ/mol relative to the reactant
C 1.381 -0.133 -1.274
C 0.164 -0.749 -0.590
N 0.228 -2.171 -0.695
C 0.165 -0.303 0.884
O 0.808 -0.870 1.732
C -0.678 0.894 1.120
C -0.622 1.629 2.233
C -1.618 1.186 0.009
O -2.446 2.059 -0.010
S -1.389 0.004 -1.297
H 2.281 -0.527 -0.806
H 1.368 0.952 -1.195
H 0.300 -2.467 -1.657
H -0.566 -2.627 -0.268
H 0.060 1.356 3.026
H -1.261 2.494 2.344
H 1.379 -0.396 -2.332

Changing bonds at start, saddle and product (Å; atoms numbered as listed): S10–H17 1.34, 1.84, 2.98; C1–H17 3.97, 1.25, 1.09; C2–S10 3.71, 3.22, 1.86